Calculated reactions, lowest barriers found (electronic energies, gas phase; relative to the pair in contact; products in contact; closed-shell steps only; from a machine-learned potential, ±0.04 eV)

reaction, barrier, reaction energy (eV)
O.O=C(Cc1ccco1)OP(=O)([O-])O -> O=C(CC1=CCC(O)O1)OP(=O)([O-])O | 2.83 | -0.03
O=NO.O=P([O-])(O)OCF -> O=NOP([O-])(O)(O)OCF | 2.81 | 1.03
O=NO.O=P([O-])(O)OCF -> O=NOCF.O=P([O-])(O)O | 3.37 | 0.45
C=C/C=C/c1ccc(C(F)(F)F)cc1.C=[N+]([O-])[O-] -> C=C/[C-]=C/c1ccc(C(F)(F)F)cc1.C[N+](=O)[O-] | 1.41 | 1.34